Lowest calculated barriers found (electronic energies, gas phase; products apart; closed-shell steps only)

{"reactant": "Cc1nsc(F)c1C", "reactions_ev": [{"product": "CC1=NC1(C)C(F)=S", "barrier": 3.01, "reaction_energy": 1.64, "error": 0.09, "type": "[1,3] shift of a group"}, {"product": "C=C1NSC(F)=C1C", "barrier": 3.3, "reaction_energy": 1.19, "error": 0.02, "type": "[1,3] hydrogen shift"}, {"product": "C=C=NS/C(F)=C/C", "barrier": 5.3, "reaction_energy": 2.22, "error": 0.02}]}

---

{"reactant": "S=C1OC2(CC2(Cl)Cl)O1", "reactions_ev": [{"product": "O=C1CC1(Cl)Cl.O=C=S", "barrier": 1.46, "reaction_energy": -0.7, "error": 0.03, "type": "retro-[2+2] cycloaddition"}]}

---

{"reactant": "CC=C=C=C(C)CCBr", "reactions_ev": [{"product": "C=CBr.CC#C/C=C/C", "barrier": 2.29, "reaction_energy": 0.81, "error": 0.03}, {"product": "CCC#C/C(C)=C/CBr", "barrier": 2.79, "reaction_energy": -0.35, "error": 0.03, "type": "[1,5] hydrogen shift"}, {"product": "CC1=C=C(C(C)Br)CC1", "barrier": 3.15, "reaction_energy": 0.89, "error": 0.09}, {"product": "CCC#C[C@]1(C)C[C@H]1Br", "barrier": 3.32, "reaction_energy": 0.1, "error": 0.03}, {"product": "CC#C/C=C(\\C)CCBr", "barrier": 3.73, "reaction_energy": -0.47, "error": 0.03, "type": "[1,3] hydrogen shift"}]}

---

{"reactant": "CC=C=NCCS", "reactions_ev": [{"product": "CCC1=NCCS1", "barrier": 1.47, "reaction_energy": -1.5, "error": 0.02}, {"product": "C=CS.CCC#N", "barrier": 1.7, "reaction_energy": -0.32, "error": 0.02}]}

---

{"reactant": "CCC(C)(N)N(CO)N=S", "reactions_ev": [{"product": "C=O.CCC(C)(N)/N=N/S", "barrier": 1.34, "reaction_energy": 1.04, "error": 0.03, "type": "loss of formaldehyde"}, {"product": "C=C(CC)N(CO)N=S.N", "barrier": 3.51, "reaction_energy": 0.8, "error": 0.03, "type": "loss of ammonia"}]}

---

{"reactant": "CCC1=CN(S)/C1=C\\N", "reactions_ev": [{"product": "CCC(=C=CN)/C=N/S", "barrier": 1.19, "reaction_energy": -0.31, "error": 0.03, "type": "ring opening"}, {"product": "CCC1=C(C=N)N(S)C1", "barrier": 1.65, "reaction_energy": -0.14, "error": 0.03}, {"product": "CCC1=CN=C1C(N)S", "barrier": 1.9, "reaction_energy": 0.72, "error": 0.09, "type": "[1,3] shift of a group"}, {"product": "CCC1=C[N+]([S-])=C1CN", "barrier": 2.08, "reaction_energy": 0.94, "error": 0.03, "type": "[1,4] hydrogen shift"}, {"product": "CCC1C=[N+]([S-])/C1=C\\N", "barrier": 2.21, "reaction_energy": -0.38, "error": 0.03, "type": "[1,4] hydrogen shift"}]}

---

{"reactant": "CC12C=C=CCN1OCO2", "reactions_ev": [{"product": "C#C/C=C(/C)OCON=C", "barrier": 1.15, "reaction_energy": -0.16, "error": 0.03}, {"product": "C#C/C=C(\\C)OCON=C", "barrier": 1.36, "reaction_energy": -0.19, "error": 0.03}, {"product": "C#CC=C.CC1=NOCO1", "barrier": 1.56, "reaction_energy": -0.18, "error": 0.03, "type": "retro-[4+2] cycloaddition"}, {"product": "CC1=CC=CCN1OC=O", "barrier": 2.29, "reaction_energy": -2.35, "error": 0.03}, {"product": "C=C1C=C=CCNOCO1", "barrier": 2.58, "reaction_energy": -0.12, "error": 0.03}, {"product": "CC1(OCO)C=C=CC=N1", "barrier": 2.63, "reaction_energy": -1.17, "error": 0.03}, {"product": "C/C1=C/C=C/C=N\\OCO1", "barrier": 2.73, "reaction_energy": -0.62, "error": 0.03}]}

---

{"reactant": "FC12CCOCC(=C=CN1)O2", "reactions_ev": [{"product": "N=CC#CCOCCC(=O)F", "barrier": 0.76, "reaction_energy": -0.87, "error": 0.04}, {"product": "[O-]C1=C=C/[NH+]=C(/F)CCOC1", "barrier": 1.12, "reaction_energy": 0.65, "error": 0.04, "type": "ring opening"}, {"product": "C1=CN=C2CCOCC=1O2.F", "barrier": 2.45, "reaction_energy": 1.16, "error": 0.03, "type": "loss of hydrogen fluoride"}]}